Computed reactions, easiest found (electronic energies, gas phase; products apart; machine-learned potential, ±0.6 kcal/mol)

Reactions of COC#CSC1CN1

| product | barrier (kcal/mol) | reaction energy (kcal/mol) |
|---|---|---|
| C1=NC1.COC=C=S | 40.6 | 17.7 |
| C=CNC(=C=S)OC | 48.0 | -26.5 |
| C1=NC1.COC#CS | 63.2 | 32.2 |
| C/N=C/SC#COC | 64.2 | -13.1 |